Calculated reactions (gas phase, no zero-point energy; from a machine-learned potential, ±2 kJ/mol)

Reactant: N[C@@]1(S)C(=O)[C@@H]1F
Product: NC(=S)/C(O)=C/F
Barrier: 32 kJ/mol

Reactant: N[C@@]1(S)C(=O)[C@@H]1F
Product: [NH2+]=C(S)/C([O-])=C/F
Barrier: 40 kJ/mol

Reactant: N[C@@]1(S)C(=O)[C@@H]1F
Product: [NH2+]=C(S)/C([O-])=C\F
Barrier: 55 kJ/mol

Reactant: N[C@@]1(S)C(=O)[C@@H]1F
Product: N/C(S)=C/F.[C-]#[O+]
Barrier: 85 kJ/mol